Computed reactions, easiest found (gas phase, no zero-point energy; products apart; closed-shell steps only; machine-learned potential)

{
 "reactant": "C=C/C=N/OC(=O)CC1CO1",
 "reactions_kj_mol": [
  {
   "product": "C=CC#N.O=C(O)CC1CO1",
   "barrier": 160,
   "reaction_energy": -133,
   "error": 3
  },
  {
   "product": "C=C/C=N/OC(=O)/C=C/CO",
   "barrier": 247,
   "reaction_energy": -46,
   "error": 3
  },
  {
   "product": "C=C/C=N/OC(=O)CCC=O",
   "barrier": 263,
   "reaction_energy": -92,
   "error": 9
  },
  {
   "product": "C=CCN=O.O=C=CC1CO1",
   "barrier": 352,
   "reaction_energy": 226,
   "error": 3
  }
 ]
}

* * *

{
 "reactant": "CCCC(=O)O/N=C/Cc1ccccc1",
 "reactions_kj_mol": [
  {
   "product": "CCCC(=O)O/N=C/C=C1/C=CC=CC1",
   "barrier": 394,
   "reaction_energy": 106,
   "error": 4,
   "type": "hydrogen shift"
  }
 ]
}

* * *

{
 "reactant": "N#Cc1ccc(CC(=O)O/N=C/Br)cc1",
 "reactions_kj_mol": [
  {
   "product": "N#CBr.N#Cc1ccc(CC(=O)O)cc1",
   "barrier": 153,
   "reaction_energy": -116,
   "error": 4
  },
  {
   "product": "N#CC1=C[C@@H]2OC(O/N=C/Br)=C[C@H]2C=C1",
   "barrier": 423,
   "reaction_energy": 237,
   "error": 9
  }
 ]
}

* * *

{
 "reactant": "CC#C/C=N/OC(C)=O",
 "reactions_kj_mol": [
  {
   "product": "CC#CC#N.CC(=O)O",
   "barrier": 153,
   "reaction_energy": -149,
   "error": 3,
   "type": "loss of acetic acid"
  },
  {
   "product": "C=C=C=CNOC(C)=O",
   "barrier": 280,
   "reaction_energy": 79,
   "error": 3,
   "type": "[1,5] hydrogen shift"
  },
  {
   "product": "C=C(O)O/N=C/C#CC",
   "barrier": 308,
   "reaction_energy": 90,
   "error": 3,
   "type": "[1,3] hydrogen shift"
  },
  {
   "product": "C=C=O.CC#CCN=O",
   "barrier": 326,
   "reaction_energy": 213,
   "error": 3,
   "type": "loss of ketene"
  }
 ]
}

* * *

{
 "reactant": "O=C(CC1CO1)O/N=C/C(F)F",
 "reactions_kj_mol": [
  {
   "product": "N#CC(F)F.O=C(O)CC1CO1",
   "barrier": 164,
   "reaction_energy": -111,
   "error": 4
  },
  {
   "product": "C=C(OCC=O)O/N=C/C(F)F",
   "barrier": 222,
   "reaction_energy": 48,
   "error": 4
  },
  {
   "product": "O=C(/C=C/CO)O/N=C/C(F)F",
   "barrier": 231,
   "reaction_energy": -52,
   "error": 4
  },
  {
   "product": "O=CCCC(=O)O/N=C/C(F)F",
   "barrier": 253,
   "reaction_energy": -102,
   "error": 9
  },
  {
   "product": "CC(=O)CC(=O)O/N=C/C(F)F",
   "barrier": 254,
   "reaction_energy": -115,
   "error": 9
  },
  {
   "product": "O/C(=C/C1CO1)O/N=C/C(F)F",
   "barrier": 301,
   "reaction_energy": 87,
   "error": 4,
   "type": "[1,3] hydrogen shift"
  },
  {
   "product": "O=C=CC1CO1.O=NCC(F)F",
   "barrier": 318,
   "reaction_energy": 200,
   "error": 4
  }
 ]
}

* * *

{
 "reactant": "C=CC/C=N/OC(=O)CCC(=O)O",
 "reactions_kj_mol": [
  {
   "product": "C=CCC#N.O=C(O)CCC(=O)O",
   "barrier": 155,
   "reaction_energy": -141,
   "error": 4
  }
 ]
}